Calculated relative energies of isomers, kcal/mol (gas phase, no zero-point energy; best shapes found; machine-learned potential)

CNC(=S)C(C)O < C=C(O)C(S)NC < C=C(O)C([S-])[NH2+]C
0.0, 20.6 ± 0.5, 33.2 ± 0.5

C=NC(=C=O)C(=N)C(N)=O < C/N=C(/C(=N)C#N)C(=O)O < C/N=C1\C(=O)OC1(N)C#N
0.0, 0.6 ± 0.7, 11.1 ± 0.7

O=C1CC(Cl)(CF)CN1 < OC1=NCC(Cl)(CF)C1 < OC1=CC(Cl)(CF)CN1 < C/N=C(O)\C=C(/Cl)CF < [O-]C1=CC(Cl)(CF)C[NH2+]1 < [OH2+]C1=CC(Cl)(CF)C[N-]1
0.0, 9.4 ± 0.6, 23.2 ± 0.6, 32.8 ± 0.6, 33.0 ± 0.6, 93.0 ± 0.6

CC1C(=O)N(O)/C1=N\N < CC(=C=NN)C(=O)NO < CC(=C=NN)/C(O)=N/O < CC1=C(O)N(O)/C1=N/N
0.0, 8.2 ± 0.6, 10.5 ± 0.6, 24.8 ± 0.6

CC(=[SH+])Cc1ccc(C)cc1 < Cc1ccc([C+](C)CS)cc1 < Cc1ccc(C2[SH+]C2C)cc1
0.0, 1.4 ± 0.8, 2.0 ± 0.8

CC1C=NSC(=O)O1 < C=C1CNSC(=O)O1 < CC12CN1SC(=O)O2 < CC1(OC(O)=S)C=N1
0.0, 8.1 ± 0.6, 12.2 ± 0.6, 34.0 ± 0.6

S=C(S)C1=NOC1 < O=NC1=C(S)SC1 < SC(=[SH+])C1=CO[N-]1
0.0, 5.1 ± 0.5, 43.8 ± 2.1

CC(Br)C(C)(C)CBr < CC(C)C(C)(Br)CBr < CCC(Br)(Br)C(C)C < CC(C)CC(C)(Br)Br < CC(C)C(CBr)CBr
0.0, 1.7 ± 0.6, 3.0 ± 0.6, 4.4 ± 0.6, 5.7 ± 0.6

CC[C@H]1C=C[C@H](N)SC1 < CC[C@@H]1CS[C@H]2N[C@H]2C1 < CCC(/C=C\C=N)CS < C=CC(CC)CSC=N < CCC(/C=C\C=[NH2+])C[S-]
0.0, 12.7 ± 0.6, 14.6 ± 0.6, 14.7 ± 0.6, 49.7 ± 0.7

CC1(O)C=NC=C1N < CC(=O)C1(N)C=NC1 < C=C(O)C1(N)C=NC1 < C=C(O)C1NC=C1N < C/C(O)=C1\NC=C1N < C[C@]1(O)[C@@H]2N=C[C@@]21N
0.0, 14.9 ± 0.6, 25.7 ± 0.6, 27.0 ± 0.6, 29.7 ± 0.6, 43.6 ± 0.6